Retro-[4+2] cycloaddition, calculated (electronic energies, gas phase)

(barrier; kcal/mol)
NC1COC=CS1 | C=CN.O=CC=S | 47.5 ± 0.6
CC1NC(F)=C=CO1 | C#CC(=N)F.CC=O | 24.0 ± 0.6
C#CC1C=NCN=C1O | C#C/C=C(\O)N=C.C#N | 49.2 ± 0.6
CC1=CCOC(=O)C1 | C=CC(=C)C.O=C=O | 42.3 ± 0.3
C[C@@H]1C[C@@H](Br)N=C=C1S | C=CC.SC#C/N=C\Br | 47.2 ± 0.7
CC1=COC(C)(C)CS1 | C=C(C)C.CC(=S)C=O | 47.9 ± 0.7
OC1C=C=NCN1 | C#CN=C.N=CO | 27.5 ± 0.5
CC1=C=C(C)N(CF)OC1 | C=O.CC#C/C(C)=N/CF | 12.9 ± 0.7
C/C(=C/N)N1CCOC=N1 | C=C.CC(=C/N)/N=N/C=O | 51.0 ± 0.7
CC1=CCC(C)N(C)O1 | C/C=N/C.C=CC(C)=O | 27.6 ± 0.6
NC1C=CCOC1 | C=C/C=C/N.C=O | 49.8 ± 0.5
CC1NC(F)=C=CO1 | CC=N.O=CC#CF | 28.7 ± 0.6